Calculated reactions and barriers (gas phase, electronic energies; products apart, ions in contact; ±0.6 kcal/mol)

CS[C@@](F)(Cl)[C@:2](C)(N=[CH2:1])[CH2:3][NH2:4]>>CSC(F)(Cl)/[C:2](C)=N/[CH3:1].[CH2:3]=[NH:4]
broken C2–C3, N4–H5; formed C1–H5
Ea = 51 kcal/mol, energy change 20 kcal/mol

C[CH:1](N)[S:2]/C(O)=N\[OH:3]>>C[CH:1](N)[O:3]/N=C(/O)[SH:2]
broken C1–S2, O3–H4; formed C1–O3, S2–H4
Ea = 28 kcal/mol, energy change -2 kcal/mol

C[CH:1]([NH2:2])[S:3]/C(O)=[N:4]\O>>C[CH:1]=[NH:2].OC(=[S:3])[NH:4]O
broken C1–S3, N2–H5; formed N4–H5
Ea = 29 kcal/mol, energy change 12 kcal/mol

C[CH:1](N)[S:2]/C(O)=N\O>>C[CH:1]=[NH2+].O/N=C(/O)[S-:2]
broken C1–S2
Ea = 33 kcal/mol, energy change 23 kcal/mol

C[CH:1]([NH2:2])[S:3]/C(O)=N\O>>C[CH:1]=[NH:2].O/N=C(/O)[SH:3]
broken C1–S3, N2–H4; formed S3–H4
Ea = 35 kcal/mol, energy change 17 kcal/mol

CC(N)S/C([OH:1])=[N:2]\O>>CC(N)SC(=[O:1])[NH:2]O
broken O1–H3; formed N2–H3
Ea = 39 kcal/mol, energy change -11 kcal/mol

CC(N)[S:1]/[C:2](=N\O)[OH:3]>>CC(N)[SH:1].ON=[C:2]=[O:3]
broken S1–C2, O3–H4; formed S1–H4
Ea = 50 kcal/mol, energy change 20 kcal/mol